Calculated reaction energies (electronic energies, gas phase; relative to separate molecules; products apart, ions in contact; closed-shell steps only; ±0.8 kcal/mol)

From CCC(C)P(C)(C)=O
- C=P(C)(O)C(C)CC: energy change +36 kcal/mol  ([1,3] hydrogen shift)
- CCC(C)=P(C)(C)O: energy change +41 kcal/mol  ([1,3] hydrogen shift)
- CC1CCP1(C)(C)O: energy change +45 kcal/mol
- CCC1CP1(C)(C)O: energy change +57 kcal/mol
- C[C@H]1[C@H](C)P1(C)(C)O: energy change +61 kcal/mol
- C=C.CC=P(C)(C)O: energy change +64 kcal/mol  (loss of ethylene)
From CC(=O)O.COP(=O)(OC)OC
- COP(O)(OC)(OC)OC(C)=O: energy change +9 kcal/mol  (addition)
- C=C(O)OP(O)(OC)(OC)OC: energy change +43 kcal/mol  (addition)
- CCC(=O)O.COP(=O)(O)OC: energy change -12 kcal/mol
From COP(=O)(OC)OCO.N
- COP(N)(O)(OC)OCO: energy change +16 kcal/mol  (addition)
- COP(=O)([O-])OCO.C[NH3+]: energy change -13 kcal/mol  (substitution at carbon)
From COP(=O)(OC)OCCC(C)=O.N
- COP(=O)(OC)OCCC(C)(N)O: energy change -7 kcal/mol  (addition)
- COP(N)(O)(OC)OCCC(C)=O: energy change +24 kcal/mol  (addition)
From B.COP(=O)(OC)OCc1ccc(Cl)cc1
- BC1(COP(=O)(OC)OC)C=CC(Cl)=CC1: energy change -1 kcal/mol  (addition)
From COP(=O)(OC)OC.FB(F)F
- COB(F)F.COP(=O)(F)OC: energy change +9 kcal/mol
From C1=CCC=C1.COP(=O)(OC)OC
- COP(=O)(OC)OCC1C=CCC1: energy change -21 kcal/mol  (addition)
From C=[N+]=[N-].COP(=O)(OC)OC
- COP1(OC)(OC)CN=NO1: energy change +34 kcal/mol  ([3+2] cycloaddition)
- COP1(OC)(OC)N=NCO1: energy change +10 kcal/mol  ([3+2] cycloaddition)
- C#[N+][N-]C.COP(=O)(O)OC: energy change +17 kcal/mol
- C=NNCOP(=O)(OC)OC: energy change -22 kcal/mol  (addition)